Computed reactions, easiest found (gas phase, electronic energies; relative to separate molecules; ±0.03 eV)

reaction, reaction energy, barrier (eV)
BrC1=C[C@@H]2C[C@H]12.NC=O -> N=CO[C@@H]1[C@@H](Br)[C@H]2C[C@H]21 | -0.83 | 1.37
BrC1=C[C@@H]2C[C@H]12.NC=O -> N[C@@H](O)[C@@H]1C(Br)=C2C[C@H]21 | 1.35 | 2.82